Calculated relative energies of isomers, kcal/mol (gas phase, no zero-point energy; best shapes found; ±0.6 kcal/mol)

C[C@@H]1OC[C@](F)(Br)/C1=C\O  0.0
C=CC(F)(CO)/C(Br)=C/O  10.8
C[C@@H]1OC[C@]1(F)/C(Br)=C/O  16.4
C=COC/C(F)=C(\Br)CO  27.4

CC[C@@H](C)[C@@H]1C[C@@H]2CS[C@H]1C2  0.0
CC[C@@H](C)[C@@H]1C=CC[C@@H]1SC  17.6
CC[C@@H](C)[C@@H]1[C@@H]2S[C@H]1C[C@H]2C  19.9

CC(=N)O/C=C/O  0.0
C=C(N)OCC=O  2.5
C=C(N)O/C=C/O  11.8
CC(=[NH2+])O/C=C/[O-]  28.5

COC1=N[C@@]23C[C@@H]2[C@H]3O1  0.0
CO/C=N\C1=C(C=O)C1  12.1
COC1=NC2=C(CO1)C2  16.2
COC1OC=NC2=C1C2  23.9
COC1N=C2CC2=CO1  25.4

CC(=N)CCF  0.0
C=C(C)NCF  3.9
C[C@@]1(N)C[C@H]1F  16.0

CC(C)[C@@](N)(F)[C@@H](C)Cl  0.0
CC(C)[C@@H](C)[C@@](N)(F)Cl  4.1
CC(C)[C@@](C)(N)[C@H](F)Cl  9.9
C[C-](Cl)C([NH3+])(F)C(C)C  72.2